Calculated start, saddle point and product (electronic energies, gas phase; ±0.4 kcal/mol)

C/C=C(\C)C(=O)CC(C)=O → C=C(C)OC(C)C(C)=C=O ([3,3] sigmatropic shift)

22
reactant, positions in Å
C -2.708 -1.034 0.768
C -1.417 -0.308 0.586
C -0.176 -0.786 0.789
C 0.166 -2.176 1.237
C 1.002 0.072 0.514
O 2.128 -0.386 0.581
C 0.819 1.531 0.104
C 0.544 1.627 -1.389
C 1.737 1.452 -2.288
O -0.571 1.830 -1.813
H -2.581 -2.074 1.052
H -3.286 -0.994 -0.157
H -3.307 -0.538 1.533
H -1.520 0.707 0.227
H -0.720 -2.769 1.442
H 0.759 -2.678 0.475
H 0.782 -2.142 2.135
H 0.005 2.011 0.640
H 1.763 2.023 0.333
H 2.372 2.335 -2.200
H 2.333 0.598 -1.965
H 1.416 1.336 -3.318

22
transition state, 42.4 kcal/mol above the reactant
C -2.240 -0.860 -0.345
C -1.099 -0.018 0.166
C 0.005 -0.774 0.821
C -0.171 -2.209 1.242
C 1.200 -0.161 1.025
O 2.316 -0.376 1.453
C 0.993 1.541 0.485
C 0.541 1.326 -0.818
C 1.348 1.645 -2.024
O -0.565 0.681 -1.043
H -1.877 -1.617 -1.037
H -2.969 -0.234 -0.855
H -2.729 -1.358 0.489
H -1.495 0.800 0.780
H -0.963 -2.334 1.983
H -0.402 -2.869 0.403
H 0.757 -2.555 1.692
H 0.254 1.804 1.230
H 1.943 2.044 0.583
H 1.561 2.711 -2.071
H 2.301 1.119 -1.945
H 0.833 1.324 -2.923

22
product, 27.2 kcal/mol relative to the reactant
C -1.665 -1.350 -0.964
C -0.776 -0.431 -0.151
C 0.123 -1.187 0.801
C -0.459 -1.813 2.039
C 1.402 -1.287 0.524
O 2.543 -1.361 0.294
C 0.474 2.007 0.558
C 0.526 1.509 -0.680
C 1.205 2.170 -1.831
O -0.022 0.325 -1.088
H -1.053 -1.980 -1.606
H -2.345 -0.763 -1.581
H -2.252 -1.986 -0.306
H -1.399 0.250 0.440
H -0.986 -1.060 2.630
H -1.170 -2.602 1.793
H 0.316 -2.245 2.668
H 0.018 1.491 1.387
H 0.935 2.962 0.748
H 1.632 3.122 -1.527
H 1.999 1.529 -2.212
H 0.497 2.336 -2.642

Bond lengths, start to saddle to product (Å; atoms in order): C5–C7 1.53, 1.80, 3.42; C2–O10 3.32, 1.50, 1.42


COC(O)(F)C#CN → COC(=O)C#CN.F (loss of hydrogen fluoride)

14
reactant, positions in Å
C -0.282 1.280 -2.351
O -0.696 0.658 -1.132
C 0.300 0.051 -0.440
O 1.344 0.936 -0.247
F 0.801 -1.012 -1.192
C -0.220 -0.496 0.814
C -0.615 -0.941 1.861
N -1.130 -1.405 3.021
H 0.277 0.580 -2.968
H -1.199 1.563 -2.855
H 0.320 2.161 -2.148
H 2.025 0.483 0.255
H -0.569 -1.207 3.832
H -1.415 -2.370 2.986

14
transition state, 27.7 kcal/mol above the reactant
C -0.164 0.986 -2.451
O -0.643 0.380 -1.233
C 0.106 0.456 -0.176
O 0.983 1.417 -0.014
F 1.714 -0.568 -0.685
C -0.394 -0.250 0.940
C -0.753 -0.873 1.912
N -1.196 -1.509 2.993
H -0.046 0.180 -3.166
H -0.927 1.685 -2.775
H 0.778 1.491 -2.283
H 1.778 0.770 -0.249
H -0.579 -1.532 3.786
H -1.714 -2.356 2.838

14
product, -17.3 kcal/mol relative to the reactant
C -0.057 1.113 -2.112
O -0.702 0.608 -0.930
C 0.108 0.026 -0.050
O 1.308 -0.095 -0.193
F 3.100 0.557 -2.007
C -0.598 -0.444 1.099
C -1.159 -0.867 2.082
N -1.764 -1.276 3.198
H 0.444 0.308 -2.642
H -0.855 1.531 -2.712
H 0.668 1.877 -1.847
H 2.488 0.312 -1.344
H -1.277 -1.960 3.750
H -2.759 -1.411 3.147

Bond lengths, start to saddle to product (Å; atoms in order): C3–F5 1.39, 1.97, 3.62; O4–H12 0.96, 1.05, 1.70; F5–H12 2.41, 1.41, 0.94


B1[C@@H]2O[C@H]12 → B=CC=O

7
reactant, positions in Å
B -0.540 -0.783 0.259
C -0.420 0.704 0.300
O 0.886 0.920 0.810
C 0.838 -0.262 0.025
H -1.265 -1.621 -0.132
H -0.809 1.500 -0.320
H 1.507 -0.275 -0.825

7
transition state, 19.9 kcal/mol above the reactant
B -0.487 -0.844 0.168
C -0.277 0.719 0.290
O 0.759 1.175 0.862
C 0.807 -0.505 -0.204
H -1.422 -1.529 -0.018
H -0.908 1.385 -0.310
H 1.728 -0.220 -0.670

7
product, -25.2 kcal/mol relative to the reactant
B -0.554 -1.287 -0.229
C 0.146 1.119 0.179
O 1.012 1.942 0.389
C 0.407 -0.312 0.017
H -1.357 -2.111 -0.434
H -0.906 1.435 0.099
H 1.450 -0.605 0.096

Changing bonds at start, saddle and product (Å; atoms numbered as listed): B1–C4 1.49, 1.39, 1.39; C2–O3 1.42, 1.27, 1.21